Lowest calculated barriers found (electronic energies, gas phase; products apart; ±0.7 kcal/mol)

reactant: C[C@H]1NC[C@@H](O)[C@@H](F)C1=S
product: CC(NCC=O)/C(S)=C/F
reaction energy: +12.6 kcal/mol
barrier: 40.3 kcal/mol

reactant: C[C@H]1NC[C@@H](O)[C@@H](F)C1=S
product: C[C@H]1NC[C@H]2O[C@]1(S)[C@@H]2F
reaction energy: +12.7 kcal/mol
barrier: 54.0 kcal/mol

reactant: C[C@H]1NC[C@@H](O)[C@@H](F)C1=S
product: CC1=C(S)[C@H](F)[C@H](O)CN1
reaction energy: -11.3 kcal/mol
barrier: 65.4 kcal/mol

reactant: C[C@H]1NC[C@@H](O)[C@@H](F)C1=S
product: C/C=C(/S)[C@H](F)[C@H](O)C=N
reaction energy: +7.2 kcal/mol
barrier: 65.6 kcal/mol

reactant: C[C@H]1NC[C@@H](O)[C@@H](F)C1=S
product: C=CC(=S)[C@H](F)[C@H](O)CN
reaction energy: +12.1 kcal/mol
barrier: 72.0 kcal/mol

reactant: C[C@H]1NC[C@@H](O)[C@@H](F)C1=S
product: C[C@H]1NC=C[C@@H](F)C1=S.O
reaction energy: +7.4 kcal/mol
barrier: 75.1 kcal/mol

reactant: C[C@H]1NC[C@@H](O)[C@@H](F)C1=S
product: CC1NCC(=O)CC1=S.F
reaction energy: -3.5 kcal/mol
barrier: 99.0 kcal/mol

---

reactant: CBC/N=C/CCl
product: C=NC(BC)CCl
reaction energy: +4.2 kcal/mol
barrier: 14.6 kcal/mol

reactant: CBC/N=C/CCl
product: CC(CCl)N1BC1
reaction energy: -2.8 kcal/mol
barrier: 46.1 kcal/mol

reactant: CBC/N=C/CCl
product: B=C/N=C/CCl.C
reaction energy: +50.5 kcal/mol
barrier: 57.3 kcal/mol

reactant: CBC/N=C/CCl
product: CBCN/C=C/Cl
reaction energy: +4.2 kcal/mol
barrier: 65.8 kcal/mol

reactant: CBC/N=C/CCl
product: C=C/N=C/BC.Cl
reaction energy: +19.0 kcal/mol
barrier: 66.1 kcal/mol